Calculated start, saddle point and product (gas phase, electronic energies; machine-learned potential, ±0.6 kcal/mol)

C[C@]1(O)C(=C=O)[C@H]1S → CC(=O)C(S)C=C=O

14
reactant, positions in Å
C -0.114 -1.415 -1.120
C 0.456 -0.296 -0.300
O 1.826 -0.226 -0.460
C -0.137 0.033 1.035
C -0.811 -0.529 1.990
O -1.326 -1.017 2.913
C -0.347 0.971 -0.102
S 0.549 2.523 -0.117
H 0.150 -1.270 -2.166
H -1.195 -1.450 -1.017
H 0.304 -2.364 -0.787
H 2.128 0.608 -0.078
H -1.332 1.013 -0.547
H 0.250 2.891 1.131

14
transition state, 29.9 kcal/mol above the reactant
C 0.068 -1.316 -1.460
C 0.481 -0.384 -0.395
O 1.623 -0.602 0.165
C -0.298 0.545 1.480
C -1.162 0.010 2.273
O -1.845 -0.450 3.116
C -0.328 0.773 0.031
S 0.414 2.349 -0.581
H 0.136 -0.788 -2.413
H -0.977 -1.582 -1.312
H 0.692 -2.203 -1.480
H 1.597 -0.043 0.990
H -1.305 0.729 -0.452
H 1.305 2.433 0.415

14
product, -26.6 kcal/mol relative to the reactant
C 0.211 -1.288 -1.718
C 0.658 -0.681 -0.419
O 1.678 -1.001 0.147
C -0.174 0.400 1.659
C -1.224 0.677 2.399
O -2.160 0.916 3.043
C -0.236 0.410 0.168
S 0.314 1.979 -0.618
H -0.030 -0.505 -2.434
H -0.696 -1.870 -1.544
H 0.988 -1.936 -2.111
H 0.760 0.175 2.151
H -1.256 0.290 -0.196
H 1.568 1.909 -0.153

Changing bonds at start, saddle and product (Å; atoms numbered as listed): C2–C4 1.50, 2.23, 2.49; O3–H12 0.97, 1.00, 2.50; C4–H12 2.59, 2.04, 1.08


C#C/C(C)=C(\C)C(C)=S → C#CC(=C)/C(C)=C(/C)S ([1,5] hydrogen shift)

19
reactant, positions in Å
C -2.932 0.123 1.729
C -1.882 -0.177 1.211
C -0.652 -0.617 0.628
C -0.445 -2.108 0.686
C 0.187 0.288 0.066
C -0.156 1.753 -0.007
C 1.473 -0.086 -0.556
C 1.766 0.547 -1.888
S 2.563 -1.052 0.174
H -3.849 0.399 2.188
H 0.240 -2.455 -0.080
H -0.036 -2.396 1.654
H -1.405 -2.607 0.565
H 0.675 2.357 0.360
H -1.036 1.974 0.590
H -0.354 2.057 -1.035
H 0.914 0.435 -2.560
H 2.652 0.101 -2.329
H 1.938 1.618 -1.761

19
transition state, 27.2 kcal/mol above the reactant
C -3.289 -0.242 0.703
C -2.095 -0.425 0.725
C -0.685 -0.659 0.779
C -0.245 -1.896 1.283
C 0.170 0.283 0.140
C -0.351 1.674 -0.127
C 1.325 -0.137 -0.514
C 1.966 0.805 -1.503
S 2.003 -1.704 -0.453
H -4.339 -0.080 0.685
H 0.653 -2.225 0.269
H 0.631 -1.898 1.920
H -1.010 -2.610 1.558
H 0.418 2.419 0.078
H -1.207 1.891 0.505
H -0.662 1.802 -1.165
H 1.247 1.125 -2.259
H 2.810 0.332 -1.995
H 2.320 1.701 -0.992

19
product, +6.3 kcal/mol relative to the reactant
C -3.335 -0.606 0.154
C -2.171 -0.656 0.474
C -0.777 -0.682 0.813
C -0.336 -1.461 1.812
C 0.098 0.232 0.040
C -0.328 1.682 0.007
C 1.184 -0.166 -0.648
C 2.027 0.815 -1.422
S 1.776 -1.813 -0.843
H -4.360 -0.577 -0.121
H 0.782 -2.447 -0.210
H 0.710 -1.459 2.083
H -1.014 -2.096 2.364
H 0.506 2.342 0.243
H -1.119 1.865 0.731
H -0.707 1.967 -0.976
H 1.451 1.259 -2.234
H 2.901 0.332 -1.854
H 2.373 1.623 -0.777

Changing bonds at start, saddle and product (Å; atoms numbered as listed): C4–H11 1.09, 1.39, 2.51; S9–H11 2.73, 1.62, 1.34